Loss of methanol, calculated barrier and reaction energy (electronic energies, gas phase; products apart; closed-shell steps only; from a machine-learned potential)

(barrier, reaction energy; kcal/mol)
COC1CNC=C1C>>CC1=CCN=C1.CO  60.2 ± 0.6  +5.4 ± 0.6
COCC(N)O>>CC(N)=O.CO  76.5 ± 0.4  -11.1 ± 0.4
C=C(C)N(N)COC>>CO.[CH]N(N)C(=C)C  59.9 ± 0.6  +50.9 ± 0.6
COC1(C)CO/C(=C/N)CP1>>CC1=PC/C(=C\N)OC1.CO  54.6 ± 0.8  +11.9 ± 0.8
COC(C)N>>C=CN.CO  60.9 ± 0.4  +20.2 ± 0.3
CO[C@H]1C[C@@H]1[C@H]1CO1>>C1=C(C2CO2)C1.CO  80.1 ± 0.3  +41.5 ± 0.3
COCC(N)CCO>>C=C(N)CCO.CO  79.3 ± 0.6  +11.8 ± 0.6
COC(C)C/C(C)=C(\C)S>>C=CC/C(C)=C(\C)S.CO  71.1 ± 0.7  +20.1 ± 0.7
COCCN>>C1CN1.CO  86.2 ± 0.3  +29.3 ± 0.4
COCC(C)N>>CC1CN1.CO  84.7 ± 0.4  +28.8 ± 0.4
COC(C)(C)CCBr>>C=C(C)CCBr.CO  66.9 ± 0.6  +18.2 ± 0.6
CO[C@](N)(S)[C@H](C)S>>CC(S)C(=N)S.CO  52.1 ± 0.6  +12.1 ± 0.6
COC[C@H]1C[C@@H]1CF>>C=C1CC1CF.CO  80.7 ± 0.6  +27.1 ± 0.6